Isomers by computed energy, kcal/mol (electronic energies, gas phase; best shapes found; machine-learned potential, ±0.7 kcal/mol)

| isomer | energy |
|---|---|
| C[C@H](N)C[C@@H](N)C(=O)[C@@H](C)S | 0.0 |
| C[C@H](N)C/C(N)=C(\O)[C@@H](C)S | 5.8 |
| C[C@H](N)C[C@@H](N)[C@@]1(O)S[C@@H]1C | 9.1 |

| isomer | energy |
|---|---|
| N[C@@]1(N=C=O)CCC[C@@H]1F | 0.0 |
| NC1=NC(=O)C(F)CCC1 | 1.2 |
| O=C1NC2(CCCC2F)N1 | 7.9 |
| N[C@]12CC[C@H](C(O)=N1)[C@@H]2F | 8.3 |
| C=CCC(F)/C(N)=N\C=O | 22.8 |